Computed reactions, easiest found (electronic energies, gas phase; products apart; ±2 kJ/mol)

reaction, reaction energy, barrier (kJ/mol)
CC(Br)C#CSCO >> C=O.CC(Br)C=C=S  24  131
CC(Br)C#CSCO >> C=O.CC(Br)C#CS  87  198
CC(Br)C#CSCO >> Br.C=CC#CSCO  82  199
CC(Br)C#CSCO >> CC=C=C=S.OCBr  76  213
CCC#CNNC >> C=N.CCC=C=N  -70  142
CCC#CNNC >> CC=C=C=N.CN  -12  269
CCC#CNNC >> CCC1=CN1NC  110  282